Easiest reactions found, calculated (gas phase, electronic energies; reactants and products apart; closed-shell steps only; from a machine-learned potential)

From C=NSC1=CNCP1

| product | reaction energy (kcal/mol) | barrier (kcal/mol) |
|---|---|---|
| C/N=[S+]\C1=CNC[P-]1 | +26.1 ± 0.6 | 34.9 ± 0.6 |
| C#N.S=C1CNCP1 | +2.8 ± 0.6 | 37.7 ± 0.6 |
| C=NS[C@@H]1[C@H]2NCP21 | +20.0 ± 0.6 | 50.1 ± 0.6 |
| C=NSC(=P)[CH-][NH+]=C | +33.8 ± 0.6 | 53.2 ± 0.6 |
| C=N.S=C1C=NCP1 | +10.8 ± 0.6 | 57.2 ± 0.6 |
| CN1SC12C=NCP2 | +6.7 ± 0.6 | 70.7 ± 0.6 |

From C[C@@H](Br)[C@@H](C)Br

| product | reaction energy (kcal/mol) | barrier (kcal/mol) |
|---|---|---|
| Br.C=CC(C)Br | +23.4 ± 0.5 | 53.5 ± 0.4 |
| Br.C/C=C(\C)Br | +22.5 ± 0.5 | 58.6 ± 0.4 |
| CCC(C)(Br)Br | +3.3 ± 0.4 | 69.3 ± 0.4 |
| CC(Br)CCBr | +1.0 ± 0.4 | 77.1 ± 0.4 |
| CC(C)C(Br)Br | +5.3 ± 0.4 | 78.5 ± 0.4 |

From C=CC(Cl)ON.CCSS

| product | reaction energy (kcal/mol) | barrier (kcal/mol) |
|---|---|---|
| CCSS[C@@H](C)[C@@H](Cl)ON | -27.1 ± 0.7 | 35.2 ± 0.7 |
| CCSSCCC(Cl)ON | -27.4 ± 0.7 | 55.7 ± 0.7 |
| CCS[C@@H](CS)[C@@H](Cl)ON | -18.4 ± 0.7 | 62.9 ± 2.1 |

From C[C@@H]1O[C@H](O)ONS1

| product | reaction energy (kcal/mol) | barrier (kcal/mol) |
|---|---|---|
| CC=O.N=S.O=CO | +6.2 ± 2.1 | 30.2 ± 0.6 |
| CC(OC=O)SNO | -3.2 ± 0.6 | 43.2 ± 0.6 |
| CC(O)SNOC=O | -5.1 ± 0.6 | 45.1 ± 0.6 |
| C=CSNOC(O)O | +11.8 ± 0.6 | 71.3 ± 0.6 |

From C[C@H](N)[C@@H](C)P

| product | reaction energy (kcal/mol) | barrier (kcal/mol) |
|---|---|---|
| C/C=C(/C)P.N | +13.4 ± 0.4 | 66.5 ± 0.4 |
| C=CC(C)P.N | +15.9 ± 0.4 | 72.4 ± 0.4 |
| C.CC(P)C=N | +14.2 ± 0.4 | 86.2 ± 2.0 |

From CO[C@@H]1[C@@H]2CC[C@@](C)(C2)[C@H]1O

| product | reaction energy (kcal/mol) | barrier (kcal/mol) |
|---|---|---|
| COC1=C[C@@]2(C)CC[C@@H]1C2.O | +13.7 ± 0.5 | 75.6 ± 0.4 |
| COC[C@@H]1CC[C@](C)(C=O)C1 | +5.8 ± 0.4 | 84.2 ± 0.4 |
| C=C1C[C@@H](CC)[C@@H](OC)[C@@H]1O | +16.9 ± 0.4 | 106.5 ± 0.5 |

From CCC1=C(C)OC(CC)CC1

| product | reaction energy (kcal/mol) | barrier (kcal/mol) |
|---|---|---|
| CC/C=C/CC(CC)C(C)=O | +5.6 ± 0.4 | 71.6 ± 0.4 |
| CC/C=C/C/C(CC)=C(/C)O | +15.3 ± 0.4 | 78.8 ± 0.5 |

From C=C(F)c1ccno1

| product | reaction energy (kcal/mol) | barrier (kcal/mol) |
|---|---|---|
| C=C(F)C(=O)C=C=N | -3.0 ± 0.6 | 59.9 ± 0.6 |
| FC1=C2ON=CC2C1 | +49.9 ± 0.6 | 67.9 ± 0.6 |

From C=CN(C=O)C(CS)C(=C)C

| product | reaction energy (kcal/mol) | barrier (kcal/mol) |
|---|---|---|
| C/C(=C\CS)CC/C=N/C=O | +4.2 ± 0.8 | 44.5 ± 0.8 |
| C=CN(C=O)C=C(C)C.C=S | +24.4 ± 0.8 | 45.0 ± 0.8 |
| C=C(C)[C@@H]1CS[C@H](C)N1C=O | -17.0 ± 0.8 | 45.1 ± 0.8 |
| C=CN(C=O)C1CSC1(C)C | -3.8 ± 0.8 | 57.0 ± 2.2 |
| C=CN(C=O)[C@@H]1CSC[C@H]1C | -16.5 ± 0.8 | 62.5 ± 2.2 |
| C=CN=C=O.CC(C)=CCS | +9.9 ± 0.8 | 70.8 ± 0.8 |

From COC(=O)SN.NC(O)CO

| product | reaction energy (kcal/mol) | barrier (kcal/mol) |
|---|---|---|
| CO[C@@](O)(OC[C@H](N)O)SN | +7.4 ± 0.8 | 42.0 ± 0.8 |
| CO[C@@](O)(N[C@H](O)CO)SN | +4.3 ± 0.8 | 45.8 ± 0.8 |
| CO[C@@](O)(N[C@@H](O)CO)SN | +2.7 ± 0.8 | 46.4 ± 0.8 |
| CO.NSC(=O)OCC(N)O | +2.6 ± 0.8 | 47.9 ± 0.8 |

From C=C[N+]1(N)[BH2-]C1

| product | reaction energy (kcal/mol) | barrier (kcal/mol) |
|---|---|---|
| BC[N+](=N)[CH-]C | +16.1 ± 0.5 | 76.1 ± 0.4 |
| C=C[N+]1(C)[BH2-]N1 | -14.0 ± 0.4 | 79.0 ± 0.5 |

From C=C=NC(C)(O)NNC

| product | reaction energy (kcal/mol) | barrier (kcal/mol) |
|---|---|---|
| CC#N.CNNC(C)=O | -29.5 ± 0.6 | 18.4 ± 0.6 |
| C=C=N/C(C)=N\NC.O | +5.9 ± 0.6 | 55.6 ± 0.6 |
| C=C=NC(C)=O.CNN | +12.0 ± 0.6 | 69.6 ± 0.6 |